Computed reactant, transition state and product (gas phase, electronic energies; machine-learned potential, ±1.4 kcal/mol)

CC1=NC(=O)C(C)(Cl)S1 → Cc1nc([O-])c(C)[s+]1Cl ([1,2] shift of a group)

15
reactant, positions in Å
C -2.49 -0.52 1.26
C -1.11 -0.31 0.75
N -0.11 -0.04 1.51
C 1.07 0.15 0.77
O 2.10 0.56 1.22
C 0.92 -0.20 -0.74
C 1.53 0.86 -1.62
Cl 1.79 -1.75 -0.98
S -0.84 -0.44 -0.99
H -2.80 -1.54 1.04
H -3.18 0.15 0.76
H -2.51 -0.36 2.33
H 2.57 1.00 -1.33
H 1.49 0.56 -2.67
H 0.99 1.80 -1.50

15
transition state, 45.6 kcal/mol above the reactant
C -2.31 -0.95 1.27
C -1.07 -0.28 0.82
N -0.15 0.20 1.53
C 0.92 0.69 0.73
O 1.91 1.24 1.15
C 0.65 0.53 -0.75
C 1.63 0.97 -1.77
Cl 0.86 -2.27 -0.30
S -0.82 -0.12 -1.01
H -2.32 -1.96 0.89
H -3.19 -0.42 0.89
H -2.33 -0.96 2.36
H 2.62 0.66 -1.44
H 1.41 0.55 -2.74
H 1.62 2.06 -1.82

15
product, 28.9 kcal/mol relative to the reactant
C -2.17 -1.07 1.33
C -0.95 -0.36 0.86
N -0.15 0.34 1.54
C 0.88 0.92 0.72
O 1.74 1.63 1.15
C 0.69 0.61 -0.72
C 1.65 1.08 -1.75
Cl -0.06 -2.71 -0.64
S -0.54 -0.43 -0.95
H -2.14 -2.10 1.00
H -3.04 -0.59 0.89
H -2.22 -1.01 2.41
H 2.58 0.51 -1.70
H 1.24 0.98 -2.76
H 1.90 2.12 -1.56

Changing bonds at start, saddle and product (Å; atoms numbered as listed): C6–Cl8 1.79, 2.84, 3.41; Cl8–S9 2.95, 2.82, 2.36